Calculated relative energies of isomers, kcal/mol (gas phase, no zero-point energy; best shapes found; ±0.6 kcal/mol)

isomer,energy
C=C/C=C(/F)C#CC,0.0
CC1=C=C(F)C=CC1,10.8
C=C(C)C1=CC=C1F,29.9
C=C1CC2CC(F)=C12,30.0
CC1=CC2CC(F)=C12,35.0
CC1=C2C(F)=CC2C1,37.1

---

isomer,energy
CCB1CC=C(C)NC1,0.0
CC#CCB(CC)CN,31.1
C=[NH+][BH-](CC)CC#CC,32.2